Loss of hydrogen fluoride, calculated (gas phase, no zero-point energy; products apart, ions in contact; closed-shell steps only; from a machine-learned potential, ±0.6 kcal/mol)

barrier, reaction energy in kcal/mol
NCC(Br)SC(=O)F>>F.O=C1NCC(Br)S1  28.0  -6.4
O=C(F)CCCO>>F.O=C1CCCO1  33.7  0.5
N=C1CCSN=CC1(N)F>>F.N=C1C=NSCCC1=N  39.2  10.4
CC(O)(F)OC(N)=S>>CC(=O)OC(N)=S.F  44.9  7.8
CCO[C@@]1(N)C[C@@]1(F)NO>>CCOC1(N)C/C1=N\O.F  50.3  15.5
FC1CPCS1>>C1=CSCP1.F  51.3  10.4
CC(C)C(C)(F)CPO>>C/C(=C/PO)C(C)C.F  55.5  17.4
N[C@@]1(F)CCN2O[C@@]21Cl>>F.NC1=CCN2OC12Cl  55.6  18.7
CC(=O)/[NH+]=C/CC(F)F>>CC(=O)/[NH+]=C/C=C/F.F  60.3  7.6
O/C(CC(F)F)=[O+]\CC(F)(F)F>>F.OC(/C=C\F)=[O+]\CC(F)(F)F  60.5  6.9
C/C=C(\Br)C(C)(C)C(C)F>>C=CC(C)(C)/C(Br)=C/C.F  60.5  16.1
FC/C=C\CCCl>>C=C/C=C/CCl.F  62.3  7.2
FCC/C=C/OC(F)(F)F>>C=C/C=C/OC(F)(F)F.F  63.1  8.9
O=C(Cl)CC(F)F>>F.O=C(Cl)/C=C/F  64.1  19.0
COC(C(=N)F)C(C)C>>COC(=C=N)C(C)C.F  65.2  32.5
O=CCC(F)F>>F.O=C/C=C\F  65.3  18.8
C=C(C)CC(F)Cl>>C=C(C)/C=C\Cl.F  66.4  13.2
CC(=O)N/C=C\CCF>>C=C/C=C\NC(C)=O.F  66.5  10.3
FC1CCCC2=C1C2>>C1=C2C=C2CCC1.F  68.7  19.6
CC(=O)C/C=C/CF>>C=C=CCC(C)=O.F  75.9  22.7
O=C(CC(F)(F)F)B(O)O>>F.O=C(C=C(F)F)B(O)O  76.9  27.3
CC(C)(C)CC(=O)CF>>CC(C)(C)C1CC1=O.F  81.6  32.6
CCC/C=C\C(F)(F)F>>CCCC=C=C(F)F.F  84.5  45.7
CS(=O)(=O)C/C=C/C(F)(F)F>>CS(=O)(=O)CC=C=C(F)F.F  89.7  47.4
C=CCC(F)(F)F>>F.FC1(F)C=CC1  109.9  31.7